Isomers, calculated energies in kJ/mol (gas phase, electronic energies; best shapes found; machine-learned potential, ±2 kJ/mol)

isomer,energy
C[C@H]1NN/C1=C/[C@H](C)F,0
C[C@H](F)C#C[C@@H](C)NN,42
C[C@H](F)/C=C1\[C@@H](C)N1N,62

---

isomer,energy
C/C=C/C(Cl)=C\C,0
C/C=C\C(Cl)=C\C,9
C[C@H]1C(Cl)=C[C@H]1C,39
C[C@H]1[C@H](Cl)[C@H]2C[C@@H]12,68
C[C@@H]1C[C@]2(Cl)C[C@H]12,71
C[C@@H]1[C@H]2[C@H](Cl)[C@]21C,110
C[C@@H](Cl)C1=C[C@H]1C,143